Isomers by computed energy, kJ/mol (gas phase, no zero-point energy; best shapes found; ±3 kJ/mol)

isomer,energy
OC1(CF)OCN=C1CS,0
OC1(CF)OCN/C1=C/S,41
O=C(CF)/C(CS)=N\CO,54
OC(CF)OC/N=C1/CS1,111
OC1(CF)OC=[NH+][C-]1CS,157